Loss of hydrogen fluoride, calculated barrier and reaction energy (electronic energies, gas phase; products apart; closed-shell steps only; ±2 kJ/mol)

(barrier, reaction energy; kJ/mol)
C=C(CO)C(C)(N)F | C=C(CO)C(C)=N.F | 165 | 42
CC/C(C)=[O+]\[B-](F)(F)F | C/C=C(/C)OB(F)F.F | 167 | 126
C=C(CO)C(C)(N)F | C=C(N)C(=C)CO.F | 181 | 69
C=C[C@@H](C)[C@](C)(O)F | C=CC(C)C(C)=O.F | 183 | 47
CCOC(F)(CCl)CSC | CCO/C(=C\Cl)CSC.F | 243 | 92
C=C(C)C(C)(F)CCl | C=C(C)C(=C)CCl.F | 245 | 55
C[C@@H]1C=C[C@H]1[C@H](O)F | CC1C=C/C1=C\O.F | 251 | 83
C#C[C@@](C)(Cl)[C@@H](CC)[C@@H](C)F | C#C[C@@](C)(Cl)[C@H](C=C)CC.F | 259 | 55
CCC1=CC(F)N1 | CCC1=CC=N1.F | 261 | 173
CC(CCO)C(F)F | C[C@@H]1CCO[C@@H]1F.F | 266 | 4
CN[C@@H](C)[C@@H](F)Br | CN/C(C)=C/Br.F | 288 | 33
FC(=S)N1CCCC1 | F.S=C1C2CCCN12 | 295 | 171
FCOC(Cl)CF | C=C(Cl)OCF.F | 308 | 68
C/C(O)=C(\F)C(C)C(C)C | CC(O)=C=C(C)C(C)C.F | 312 | 90
C=CC(F)(C(=O)F)C(C)C | C=C=C(C(=O)F)C(C)C.F | 314 | 78